Computed activation energies (electronic energies, gas phase; relative to separate molecules; closed-shell steps only; machine-learned potential)

Reactions of CC/C=C(C)\C(Br)=C\C(=O)Cl

| product | barrier (kcal/mol) |
|---|---|
| C/C=C/C(C)=C(/Br)CC(=O)Cl | 36.9 ± 0.8 |
| Br.C/C=C\C(C)=C=CC(=O)Cl | 56.0 ± 0.8 |
| C=C/C(C)=C(/Br)C(C)C(=O)Cl | 72.2 ± 0.8 |
| C=C(CCC)/C(Br)=C/C(=O)Cl | 81.6 ± 0.8 |

* * *

Reactions of CC[C@@H]1CC[C@H](O)C1

| product | barrier (kcal/mol) |
|---|---|
| CCC1CC=CC1.O | 71.6 ± 0.3 |
| CCC(CC)CC=O | 83.3 ± 0.3 |
| CCC(C)CCC=O | 84.3 ± 0.3 |
| C/C=C/CCC(C)O | 91.1 ± 2.0 |

* * *

Reactions of Nc1c(F)s[nH]c1=S

| product | barrier (kcal/mol) |
|---|---|
| Nc1c(S)nsc1F | 32.9 ± 0.6 |
| N=C([S-])C(=[NH2+])C(F)=S | 38.9 ± 2.1 |
| N/C(C(F)=S)=C1/NS1 | 45.4 ± 0.6 |

* * *

Reactions of C[C@@H](O)C(NO)[C@@H](C)O

| product | barrier (kcal/mol) |
|---|---|
| C[C@@H](O)C(=N)[C@@H](C)O.O | 61.0 ± 0.6 |
| CC(O)C=N.C[C]O.O | 72.2 ± 0.6 |
| C=C[C@H](NO)[C@@H](C)O.O | 74.8 ± 0.6 |
| C/C=C(/NO)C(C)O.O | 78.0 ± 0.6 |
| C[C@@H](O)N[C@H](O)[C@@H](C)O | 84.7 ± 0.6 |
| CC(O)CNO.CC=O | 96.5 ± 0.6 |

* * *

Reactions of N[C@@H]1[C@H]2C(=O)[C@@H]12.OC1=N[C]CC1

| product | barrier (kcal/mol) |
|---|---|
| NC(C=C=O)/C=C1/CCC(O)=N1 | 7.5 ± 2.2 |

* * *

Reactions of C[C@@]1(S)COC2=C[C@@H]21

| product | barrier (kcal/mol) |
|---|---|
| C[C@@]1([S-])C[O+]=C2C[C@@H]21 | 16.2 ± 0.6 |
| C=C(C)S.O=C1C=C1 | 28.6 ± 0.6 |
| C=C1COC2=CC12.S | 65.8 ± 0.6 |